Calculated relative energies of isomers, kcal/mol (electronic energies, gas phase; best shapes found; machine-learned potential, ±0.6 kcal/mol)

isomer,energy
C=COC1=CC([SiH3])C(C)=C1,0
CC1=CC(/C=C/[SiH3])OC=C1,2
CC(=C=C/C=C/[SiH3])CC=O,17
CC#C/C=C\C([SiH3])CC=O,19
CC#C/C=C/C([SiH3])CC=O,20
C=COC(C#CC)/C=C/[SiH3],41

isomer,energy
N#CC(F)N/N=C\C=O,0
N#CC(F)/N=N/C=C/O,12
N#C[C@H](F)N1N=C[C@@H]1O,19
[C-]#[N+]N(CO)C(F)C#N,30
O[C@@H]1N=N[C@@H]1N=C=CF,54

isomer,energy
CCC#C[C@@H]1OC(=N)N[C@H]1C,0
CCC#C[C@H](O)[C@H](C)N=C=N,17
C/C=N\C(=N)C(=C=CO)CC,18

isomer,energy
COCC1=CCCCO1,0
COC/C=C/CCC=O,6
C=COC(C=C)COC,24
C=C[C-](COC)/[O+]=C\C,63

isomer,energy
CN=C=C1C=NC1,0
C=NC=C=C=NC,7
C/N=C/C1=CN=C1,22

isomer,energy
FC(F)(F)C1=CCCCO1,0
O=CCC/C=C/C(F)(F)F,4
O=CCC/C=C\C(F)(F)F,6
C=COC(C=C)C(F)(F)F,24
C=C[C-](/[O+]=C\C)C(F)(F)F,63

isomer,energy
NC[C@H]1OC=N[C@H]1CCl,0
O=C1CNCNC1CCl,0
NCC1OCN=C1CCl,6
N/C=C1\OCNC1CCl,9
C=NC(CCl)C(=O)CN,11
C=N/C(CCl)=C(/O)CN,13
C=NC(CCl)/C(O)=C\N,21

isomer,energy
ON=C=N/N=C/C(O)O,0
O=CC(O)NN=C=NO,2
ON=C=N/N=C\C(O)O,3
ON=C=NN[C@H]1O[C@@H]1O,19

isomer,energy
C#CC(N)C/C(C)=C\N=C,0
C#CC1CC(C)=CN(C)N1,9
C#CC1C=C(C)[CH-][NH+](C)N1,56

isomer,energy
CS(=O)/C=C/CCC=O,0
CS(=O)/C=C\CCC=O,3
C=COC(C=C)S(C)=O,20
C=CC1OCCO[S+]1[CH2-],40
C=CO/C(=C/[CH2-])[S+](C)O,46
[CH2-]/C=C1/OCCO[S+]1C,46
C=COC(C=C)[S+]([CH2-])O,47